Calculated barriers (gas phase, no zero-point energy)

reaction, barrier (kcal/mol)
CON1CCC(=O)C1(C)F>>C=C1C(=O)CCN1OC.F,38.0 ± 0.7
CON1CCC(=O)C1(C)F>>CC1(F)N=CCC1=O.CO,61.0 ± 0.7
CON1CCC(=O)C1(C)F>>C=O.CC1(F)NCCC1=O,75.1 ± 0.7
CON1CCC(=O)C1(C)F>>CON1CC=C(O)C1(C)F,82.5 ± 0.7
CCNOOCO>>CCNO.O=CO,13.9 ± 2.1
CCNOOCO>>CCN=O.OCO,14.5 ± 2.1
CCNOOCO>>C=O.CCNOO,56.0 ± 0.5